Easiest computed reactions found for CC/C=C\C#N, by partner (electronic energies, gas phase; relative to separate molecules; from a machine-learned potential, ±0.7 kcal/mol)

- N,N-dimethylvinylamine → C/C=C/[C@H](C#N)[C@H](C)N(C)C (barrier 31.1 kcal/mol, reaction energy -17.0 kcal/mol)
- cyclopentadiene → CC[C@H]1[C@@H](C#N)[C@H]2C=C[C@@H]1C2 (barrier 16.3 kcal/mol, reaction energy -26.7 kcal/mol)
- dimethylamine → CCC(CC#N)N(C)C (barrier 31.7 kcal/mol, reaction energy -18.4 kcal/mol)
- phosphaethene → C/C=C/C(C#N)PC (barrier 20.6 kcal/mol, reaction energy -28.9 kcal/mol)